Calculated reactions, lowest barriers found (gas phase, no zero-point energy; machine-learned potential)

Start: C[C@H]([SiH3])[C@]1(C)CS1

| product | reaction energy (kJ/mol) | barrier (kJ/mol) |
|---|---|---|
| C/C=C(\C)CS[SiH3] | -58 ± 2 | 148 ± 2 |
| C/C(=C\S)C(C)[SiH3] | 10 ± 2 | 214 ± 9 |
| C=C(CS)C(C)[SiH3] | 15 ± 2 | 219 ± 2 |
| C/C([SiH3])=C(/C)CS | 13 ± 2 | 232 ± 2 |
| C/C(=C/S)C(C)[SiH3] | 7 ± 2 | 233 ± 9 |
| CC1[SiH2]SC1(C)C | -112 ± 2 | 295 ± 9 |